Loss of ethylene, calculated (gas phase, no zero-point energy; products apart; closed-shell steps only; from a machine-learned potential)

(reaction energy, barrier; kcal/mol)
CBCCOC(O)CC | C=C.CBOC(O)CC | -15 ± 1 | 25 ± 1
CCOC1=NC1 | C=C.O=C1CN1 | 12 ± 1 | 48 ± 1
CCOC1=NC1 | C=C.CN=C=O | -25 ± 1 | 55 ± 1
C=C(ON)SC(=O)SCC | C=C.C=C(ON)SC(O)=S | 33 ± 1 | 56 ± 1
C=CC(C)(/C=C(/C)ON)CC | C/C=C(C)/C=C(/C)ON.C=C | 19 ± 1 | 57 ± 1
CCS/N=C\CO | C=C.OCCN=S | 44 ± 2 | 58 ± 1
CCC(C)(C#N)CCO | C=C.CC(=C=N)CCO | 54 ± 1 | 71 ± 1
CCSCCCCl | C=C.SCCCCl | 25 ± 1 | 77 ± 1
CCCOCN(O)CCC | C=C.CCCN(O)COC | 29 ± 1 | 93 ± 1
CCC(C)(C)C(=O)F | C=C.CC(C)C(=O)F | 27 ± 1 | 102 ± 1